[1,3] hydrogen shift, calculated (gas phase, electronic energies; closed-shell steps only)

(barrier, reaction energy; kcal/mol)
- C=N[Si@]1(F)O[C@](S)(Br)N[C@@H]1C → C=N[Si@]1(F)O[C@]([S-])(Br)[NH2+][C@@H]1C: 32 ± 1, 17 ± 1
- CC(C)C(O)N=S → CC(C)/C(O)=N\S: 49 ± 2, -25 ± 2
- C=C=C(NC)NN → C=C=C([N-]N)[NH2+]C: 52 ± 1, 36 ± 1
- C=CC(CC(C)=O)N/C=C\[SiH3] → C=CC(CC(C)=O)/N=C/C[SiH3]: 58 ± 1, -4 ± 1
- C=C(N)OC → COC(C)=N: 59 ± 1, -12 ± 1
- C#CC/C=C/NCC=C → C#CCC/C=N/CC=C: 64 ± 1, -4 ± 1
- C=CNC(C=C)N(C)C → C=CC(/N=C/C)N(C)C: 65 ± 1, -4 ± 1
- C=CC(COC)N/C=C/C → C=CC(COC)/N=C/CC: 68 ± 1, -2 ± 1
- [C-]#[N+]C/C(C)=C/N → [C-]#[N+]CC(C)C=N: 70 ± 1, -1 ± 1
- C=CC(N/C=C/C(F)F)C(=O)OC → C/C=C(\N/C=C/C(F)F)C(=O)OC: 93 ± 1, -6 ± 1